Calculated reactions, lowest barriers found (gas phase, no zero-point energy; reactants and products apart; ±0.8 kcal/mol)

**NC(=O)NC(CC(=O)O)C(=O)O**
1. NC1=NC(C(=O)O)CC(O)(O)O1; energy change 24.9 kcal/mol   barrier 47.7 kcal/mol
2. O=C(O)CC1NC(=O)NC1(O)O; energy change 6.7 kcal/mol   barrier 49.5 kcal/mol
3. NC1=NC(CC(=O)O)C(O)(O)O1; energy change 18.6 kcal/mol   barrier 49.8 kcal/mol
4. N=C(N)O.O=C(O)/C=C/C(=O)O; energy change 35.2 kcal/mol   barrier 51.2 kcal/mol
5. N=C([O-])[NH2+]C(CC(=O)O)C(=O)O; energy change 36.5 kcal/mol   barrier 54.8 kcal/mol
6. CC(NC(N)=O)C(=O)O.O=C=O; energy change -4.7 kcal/mol   barrier 78.0 kcal/mol
**C=CC=C.CCC1=CC(=O)C=CC1=O**
1. CCC1=CC(=O)[C@@H]2CC=CC[C@@H]2C1=O; energy change -39.9 kcal/mol   barrier 15.1 kcal/mol
2. C=C[C@@H]1C[C@@H]2C=C(O1)C(CC)=CC2=O; energy change 42.6 kcal/mol   barrier 54.6 kcal/mol
**C=CC=C.N#CCC1=CC(=O)C=CC1=O**
1. N#CC[C@@]12CC=CC[C@@H]1C(=O)C=CC2=O; energy change -40.1 kcal/mol   barrier 16.7 kcal/mol
2. N#CCC1=CC2(C=CC1=O)CC=CCO2; energy change -19.2 kcal/mol   barrier 23.5 kcal/mol
3. N#CCC1=CC(=O)C=CC12CC=CCO2; energy change -16.6 kcal/mol   barrier 25.1 kcal/mol
4. C=C=CCC1CC(=O)C=C(CC#N)C1=O; energy change -6.8 kcal/mol   barrier 41.5 kcal/mol
5. C=C[C@@H]1C[C@@]2(CC#N)C=C(C=CC2=O)O1; energy change 33.7 kcal/mol   barrier 55.3 kcal/mol
6. C=C[C@@H]1C[C@@H]2C=C(C=C(CC#N)C2=O)O1; energy change 36.7 kcal/mol   barrier 57.0 kcal/mol